Lowest calculated barriers found (gas phase, no zero-point energy; reactants and products apart; closed-shell steps only)

From CCC1(C)OPC[SiH2]1
→ C=C(CC)[SiH2]CPO: energy change 8 ± 1 kcal/mol   Ea = 58 ± 1 kcal/mol
→ C/C=C(\C)[SiH2]CPO: energy change 6 ± 1 kcal/mol   Ea = 59 ± 1 kcal/mol
→ CCC1(C)[OH+]PC[SiH-]1: energy change 62 ± 1 kcal/mol   Ea = 76 ± 1 kcal/mol  (hydrogen shift)
From CC[C@]1(S)C2=C[C@@H]21
→ CC[C@]12C=C[C@H]1S2: energy change -38 ± 1 kcal/mol   Ea = 24 ± 1 kcal/mol
→ CCC(S)=C1C=C1: energy change -20 ± 1 kcal/mol   Ea = 37 ± 1 kcal/mol  (ring opening)
From C=N[C@H](CBr)[C@](C)(CC)CO
→ Br.C=NC(=C)C(C)(CC)CO: energy change 17 ± 1 kcal/mol   Ea = 56 ± 1 kcal/mol  (loss of hydrogen bromide)
→ C/C=C(/C)CO.C/N=C/CBr: energy change 20 ± 1 kcal/mol   Ea = 56 ± 1 kcal/mol
→ C/N=C\CBr.C=C(CC)CO: energy change 25 ± 1 kcal/mol   Ea = 58 ± 1 kcal/mol
→ C=N[C@H](CBr)[C@H](C)CC.C=O: energy change 18 ± 1 kcal/mol   Ea = 95 ± 1 kcal/mol  (loss of formaldehyde)
→ CC[C@]1(C)CON(C)[C@@H]1CBr: energy change 24 ± 1 kcal/mol   Ea = 98 ± 1 kcal/mol
From CCOC(CC)=C1CC1
→ C=C.CCC(=O)C1CC1: energy change -6 ± 1 kcal/mol   Ea = 47 ± 1 kcal/mol  (loss of ethylene)
→ C=C.CCC(O)=C1CC1: energy change 18 ± 1 kcal/mol   Ea = 71 ± 1 kcal/mol  (loss of ethylene)
→ CC=C=C1CC1.CCO: energy change 32 ± 1 kcal/mol   Ea = 86 ± 1 kcal/mol  (loss of ethanol)
From CC[C@H](SCN)C(=O)[C@@H](C)O
→ CC[C@@H]1SCN[C@@]1(O)[C@@H](C)O: energy change -5 ± 1 kcal/mol   Ea = 31 ± 1 kcal/mol
→ CC[C@H](SCN)[C@@]1(O)O[C@@H]1C: energy change 20 ± 1 kcal/mol   Ea = 56 ± 1 kcal/mol
→ CC/C(SCN)=C(\O)C(C)O: energy change 8 ± 1 kcal/mol   Ea = 74 ± 1 kcal/mol  ([1,3] hydrogen shift)
→ CCC1SCNC1=O.CCO: energy change -4 ± 1 kcal/mol   Ea = 74 ± 1 kcal/mol  (loss of ethanol)
→ CCC(SCN)/C(O)=C(\C)O: energy change 4 ± 1 kcal/mol   Ea = 82 ± 1 kcal/mol  ([1,3] hydrogen shift)
From C=C(C/C=C/C)CSCS
→ C=C(CS)C/C=C/C.C=S: energy change 27 ± 1 kcal/mol   Ea = 43 ± 1 kcal/mol
→ C=C(C)C/C=C/C.S=CS: energy change 16 ± 1 kcal/mol   Ea = 44 ± 1 kcal/mol
→ C/C=C/CC1CSCSC1: energy change -17 ± 1 kcal/mol   Ea = 61 ± 2 kcal/mol
→ C[C@H]1C=C[C@@H](CSCS)C1: energy change -14 ± 1 kcal/mol   Ea = 72 ± 1 kcal/mol
→ C=C1CC[C@H](C)[C@H](S)SC1: energy change -15 ± 1 kcal/mol   Ea = 88 ± 1 kcal/mol
From C/C(N)=N\[SiH3].C=C(F)CCN
→ C/C(=N\[SiH3])NC(C)(F)CCN: energy change -22 ± 1 kcal/mol   Ea = 65 ± 1 kcal/mol  (addition)
From C=C(C)[C@H](O)[C@H](O)C(=C)S
→ CC1(C)CC(=S)[C@@H](O)[C@H]1O: energy change -27 ± 1 kcal/mol   Ea = 36 ± 1 kcal/mol
→ C[C@@H]1CCC(=S)[C@@H](O)[C@H]1O: energy change -30 ± 1 kcal/mol   Ea = 39 ± 1 kcal/mol